Calculated reactions (electronic energies, gas phase; reactants and products apart; closed-shell steps only; machine-learned potential)

CC(=[CH2:1])[C:2](Cl)(CBr)[N:3](C)[CH3:4] → CC([CH3:1])=[C:2](Cl)CBr.C[N:3]=[CH2:4] (fragmentation): broken C2–N3, C4–H5; formed C1–H5; activation energy 2.55 ± 0.03 eV; energy change 0.68 ± 0.03 eV

C=[C:1](C)[C:2](Cl)(N(C)C)[CH2:3][Br:4] → C=[C:1](C)[CH2:3][C:2](Cl)(N(C)C)[Br:4] (rearrangement): broken C1–C2, C3–Br4; formed C1–C3, C2–Br4; activation energy 2.82 ± 0.03 eV; energy change 0.02 ± 0.03 eV

C=C(C)C(Cl)([CH2:1]Br)[N:2](C)C → C=C(C)C(Cl)([CH-:1]Br)[NH+:2](C)C ([1,3] hydrogen shift): broken C1–H3; formed N2–H3; activation energy 3.00 ± 0.03 eV; energy change 2.96 ± 0.03 eV

C=C(C)C(Cl)(N(C)[CH3:3])[CH2:1][Br:2] → C=C(C)C(Cl)(N(C)[CH2:3][Br:2])[CH3:1] (rearrangement): broken C1–Br2, C3–H4; formed C1–H4, Br2–C3; activation energy 3.40 ± 0.03 eV; energy change -0.20 ± 0.03 eV

* * *

C/[C:3](=C\[SH:4])CS.CC1=CN([CH:1]=[O:2])S1 → CC1=CN([C@H:1]([OH:2])[C@@:3](C)(C=[S:4])CS)S1 (addition): broken S4–H5; formed C1–C3, O2–H5; activation energy 1.09 ± 0.04 eV; energy change 0.16 ± 0.04 eV

C/[C:3](=C\[SH:4])CS.C[C:1]1=[CH:2]N(C=O)S1 → C[C@@:1]1([C@:3](C)(C=[S:4])CS)SN(C=O)[CH2:2]1 (addition): broken S4–H5; formed C1–C3, C2–H5; activation energy 1.10 ± 0.04 eV; energy change -0.83 ± 0.04 eV

* * *

CO[CH:1]1C=C(CN)[CH2:2]1 → CO/[CH:1]=C/C(CN)=[CH2:2] (ring opening): broken C1–C2; activation energy 1.18 ± 0.02 eV; energy change -0.52 ± 0.02 eV

NC[C:4]1=C[CH:3]([O:2][CH3:1])C1 → NC[CH:4]1C=[CH:3]C1.[CH2:1]=[O:2] (loss of formaldehyde): broken C1–H5, O2–C3; formed C4–H5; activation energy 2.25 ± 0.02 eV; energy change 0.58 ± 0.02 eV

COC1C[C:2](C[NH2:3])=[CH:1]1 → CO[C@@H]1C[C@@:2]2(C[NH:3]2)[CH2:1]1 (rearrangement): broken N3–H4; formed C1–H4, C2–N3; activation energy 3.53 ± 0.02 eV; energy change 0.30 ± 0.02 eV

NCC1=[CH:4][CH:3]([O:2][CH3:1])C1 → NC/C(C[CH:3]=[O:2])=[CH:4]/[CH3:1] (rearrangement): broken C1–O2, C3–C4; formed C1–C4; activation energy 4.13 ± 0.09 eV; energy change -1.24 ± 0.02 eV

* * *

C=CSN(C=O)[C:1](C)([NH2:2])[Cl:3] → C=CSN(C=O)[C:1](C)=[NH:2].[ClH:3] (loss of hydrogen chloride): broken C1–Cl3, N2–H4; formed Cl3–H4; activation energy 0.65 ± 0.03 eV; energy change 0.54 ± 0.03 eV

C=CS[N:1](C=[O:2])[C:3](C)(Cl)[NH2:4] → C=CS/[N:1]=C/[OH:2].C[C:3](Cl)=[NH:4] (fragmentation): broken N1–C3, N4–H5; formed O2–H5; activation energy 1.35 ± 0.03 eV; energy change 1.00 ± 0.03 eV

C[C:4](N)([N:3](C=O)[S:2]C=[CH2:1])[Cl:5] → C([CH2:1][Cl:5])=[S:2].C/[C:4](N)=[N:3]/C=O (fragmentation): broken S2–N3, C4–Cl5; formed C1–Cl5; activation energy 1.43 ± 0.03 eV; energy change 0.11 ± 0.03 eV

CC(N)(Cl)[N:3](C=[O:4])[S:2]C=[CH2:1] → CC(N)(Cl)/[N:3]=C\[O:4][CH2:1]C=[S:2] ([3,3] sigmatropic shift): broken S2–N3; formed C1–O4; activation energy 2.50 ± 0.03 eV; energy change 0.69 ± 0.03 eV

C=[CH:1][S:2][N:3](C=O)C(C)(N)Cl → C=[C:1]=[S:2].CC(N)(Cl)[NH:3]C=O (fragmentation): broken C1–H4, S2–N3; formed N3–H4; activation energy 3.10 ± 0.03 eV; energy change 0.40 ± 0.03 eV

C=[CH:1][S:2][N:3](C=[O:4])C(C)(N)Cl → C=[C:1]=[S:2].CC(N)(Cl)/[N:3]=C\[OH:4] (fragmentation): broken C1–H5, S2–N3; formed O4–H5; activation energy 3.11 ± 0.03 eV; energy change 0.86 ± 0.03 eV

* * *

O=C[C@@H]1C[C@@H]1[O:1][C:2](=O)[C:3](=O)[OH:4] → O=C[C@@H]1C[C@@H]1[OH:1].O=[C:3]=[O:4].[O+]#[C-:2] (fragmentation): broken O1–C2, C2–C3, O4–H5; formed O1–H5; activation energy 1.77 ± 0.02 eV; energy change -0.13 ± 0.02 eV

O=C(O)C(=O)O[C@@H]1[C@H:2]([CH:1]=O)[CH2:3]1 → O=C(O)C(=O)OC([CH:2]=[C:1]=O)[CH3:3] (rearrangement): broken C1–H4, C2–C3; formed C3–H4; activation energy 2.51 ± 0.02 eV; energy change -0.41 ± 0.02 eV

O=C[C@@H]1C[C@@H]1O[C:1](=O)[C:2](=O)[OH:3] → O=C[C@@H]1C[C@@H]1O[CH:1]=O.O=[C:2]=[O:3] (loss of carbon dioxide): broken C1–C2, O3–H4; formed C1–H4; activation energy 3.28 ± 0.02 eV; energy change -0.47 ± 0.02 eV

* * *

CC(=O)C[C@@:1]12[CH2:2][C@:3]1(CO)[NH:4]2 → CC(=O)C[C:1]([C:3](CO)=[CH2:2])=[NH:4] (rearrangement): broken C1–C2, C3–N4; activation energy 1.39 ± 0.03 eV; energy change -1.81 ± 0.03 eV

CC(=O)C[C@@:1]12[CH2:2][C@:3]1(CO)[NH:4]2 → CC(=O)C[C:1](=[CH2:2])[C:3](CO)=[NH:4] (rearrangement): broken C1–N4, C2–C3; activation energy 1.51 ± 0.03 eV; energy change -1.81 ± 0.03 eV

CC(=[O:1])[CH2:2][C@@]12C[C@]1(CO)N2 → C/C([OH:1])=[CH:2]/[C@@]12C[C@]1(CO)N2 ([1,3] hydrogen shift): broken C2–H3; formed O1–H3; activation energy 2.96 ± 0.03 eV; energy change 0.08 ± 0.03 eV

OC[C@]12C[C@@]1(CC([CH3:1])=[O:2])N2 → OC[C@]12C[C@@]1(CC(=[CH2:1])[OH:2])N2 ([1,3] hydrogen shift): broken C1–H3; formed O2–H3; activation energy 3.05 ± 0.03 eV; energy change 0.51 ± 0.03 eV